Lowest calculated barriers found (gas phase, electronic energies; ±0.03 eV)

reaction, barrier, reaction energy (eV)
OC[C@@]1(O)CS[C@@H](O)O1>>O=COC(O)(CO)CS,1.85,-0.14
OC[C@@]1(O)CS[C@@H](O)O1>>O=C(CO)CSC(O)O,1.96,+0.18
OC[C@@]1(O)CS[C@@H](O)O1>>O=CSCC(O)(O)CO,2.01,-0.13